Calculated reaction energies (gas phase, electronic energies; products apart; closed-shell steps only; ±2 kJ/mol)

reaction, reaction energy (kJ/mol)
NB1[C@H]2NN1[C@@H](F)O2 -> NB(C=O)N/N=C/F | -138
NB1[C@H]2NN1[C@@H](F)O2 -> NB(F)C1NN=CO1 | -244
NB1[C@H]2NN1[C@@H](F)O2 -> NB(/N=C/F)NC=O | -386
CNCC=C=NOC -> C=O.CNCCC#N | -209
Cc1cocc1C(C)O -> C=Cc1cocc1C.O | 52
Cc1cocc1C(C)O -> CC1=COC[C@]12O[C@@H]2C | 112
Cc1cocc1C(C)O -> CC=O.Cc1ccoc1 | 63
Cc1cocc1C(C)O -> C.Cc1cocc1C=O | 34
CC(C)=C(/C=C/N)CCl -> CC1(C)C(CCl)=CC1N | 48
CC(C)=C(/C=C/N)CCl -> C=C(C)/C(=C\CN)CCl | 36
CC(C)=C(/C=C/N)CCl -> CC1(C)C/C1=C\C=N.Cl | 131
CC(C)=C(/C=C/N)CCl -> C=C(C)[C@]1(CCl)C[C@H]1N | 48
CC(C)=C(/C=C/N)CCl -> CC(C)=C(CCl)CC=N | 6